[R]C(O)CC(C)=O (loss of acetone): calculated barriers against R (electronic energies, gas phase; closed-shell steps only; lowest routes found)

R = tert-butyl: CC(=O)CC(O)C(C)(C)C → CC(C)(C)C=O.CC(C)=O

barrier, kJ/mol
CSC(O)CC(C)=O → CC(C)=O.CSC=O: 295 ± 3
CC(=O)CC(O)c1ccc(C(F)(F)F)cc1 → CC(C)=O.O=Cc1ccc(C(F)(F)F)cc1: 312 ± 10
CC(=O)CC(O)C(C)(C)C → CC(C)(C)C=O.CC(C)=O: 371 ± 2
CC(=O)CC(O)F → CC(C)=O.O=CF: 378 ± 2
CCC(O)CC(C)=O → CC(C)=O.CCC=O: 378 ± 1
CC(=O)CC(O)CO → CC(C)=O.O=CCO: 378 ± 1
CC(=O)CC(O)CN → CC(C)=O.NCC=O: 378 ± 2
C#CCC(O)CC(C)=O → C#CCC=O.CC(C)=O: 383 ± 2
CC(=O)CC(O)[Si](C)(C)C → CC(C)=O.C[Si](C)(C)C=O: 384 ± 3
CC(=O)CC(O)P(C)C → CC(C)=O.CP(C)C=O: 387 ± 3
CC(=O)CC(O)C(C)C → CC(C)=O.CC(C)C=O: 388 ± 2
CC(=O)CC(O)CC(C)=O → CC(=O)CC=O.CC(C)=O: 391 ± 2
CC(=O)CC(O)CCl → CC(C)=O.O=CCCl: 392 ± 2
CC(=O)CC(O)[SiH3] → CC(C)=O.O=C[SiH3]: 393 ± 2
CC(=O)CC(O)CF → CC(C)=O.O=CCF: 394 ± 2
CC(=O)CC(O)C(N)=O → CC(C)=O.NC(=O)C=O: 394 ± 3
CC(=O)CCO → C=O.CC(C)=O: 396 ± 1
CC(=O)CC(O)CC#N → CC(C)=O.N#CCC=O: 397 ± 3
COC(=O)C(O)CC(C)=O → CC(C)=O.COC(=O)C=O: 407 ± 2
CC(=O)CC(O)C(F)(F)F → CC(C)=O.O=CC(F)(F)F: 410 ± 3
CC(=O)CC(O)C1CC1 → CC(C)=O.O=CC1CC1: 411 ± 2
CC(=O)CC(O)C#N → CC(C)=O.N#CC=O: 412 ± 3
CC(=O)CC(O)C(F)F → CC(C)=O.O=CC(F)F: 414 ± 3
CC(=O)CC(O)C(=O)O → CC(C)=O.O=CC(=O)O: 423 ± 2
CC(=O)CC(O)B(O)O → CC(C)=O.O=CB(O)O: 424 ± 3